Calculated reactions, lowest barriers found (gas phase, electronic energies; reactants and products apart; closed-shell steps only)

reaction, barrier, reaction energy (kcal/mol)
C=C1OC=C(C)N1O >> C=C1N=C(C)C(O)O1  26.1 ± 2.1  -49.9 ± 0.6
C=C1OC=C(C)N1O >> CC1=COC2(O)CN12  31.7 ± 2.1  -23.2 ± 0.6
C=C1OC=C(C)N1O >> C=C1OCC2(C)ON12  72.0 ± 0.6  1.4 ± 0.6
C=C1OC=C(C)N1O >> CC1=CO/C(=N\O)C1  75.6 ± 2.1  -16.9 ± 0.6
C=C1OC=C(C)N1O >> C=C=CO/C(C)=N/O  80.8 ± 2.1  17.9 ± 0.6
CCC[C@@H]1C[C@H]1C >> C/C=C/CCCC  72.4 ± 2.0  -6.1 ± 0.3
CCC[C@@H]1C[C@H]1C >> CC/C=C/CCC  73.4 ± 2.0  -5.9 ± 0.3
C=C/N=N/N.CC1(F)CN1O >> CC1(F)CN1OC/C=N\NN  37.0 ± 0.8  -1.6 ± 0.8
C=C/N=N/N.CC1(F)CN1O >> C/C=N\N(N)[C@@H]1N(O)[C@]1(C)F  58.5 ± 0.8  0.3 ± 0.8
C/N=C(\CBr)C(=O)C(C)CO >> CN[C@@]1(CBr)OC[C@H](C)C1=O  45.5 ± 0.8  -5.4 ± 0.8
C/N=C(\CBr)C(=O)C(C)CO >> Br.C=NC(=C)C(=O)C(C)CO  50.5 ± 0.8  20.3 ± 0.8
C/N=C(\CBr)C(=O)C(C)CO >> C/N=C(CBr)/C(O)=C(\C)CO  61.1 ± 0.8  11.1 ± 0.8
C/N=C(\CBr)C(=O)C(C)CO >> C/N=C(/C=O)CBr.C=CCO  76.2 ± 0.8  33.3 ± 0.8
C/N=C(\CBr)C(=O)C(C)CO >> C=N/C(CBr)=C(/O)C(C)CO  89.0 ± 0.8  10.7 ± 0.8
C/N=C(\CBr)C(=O)C(C)CO >> C=O.CCC(=O)/C(CBr)=N/C  90.2 ± 0.8  20.5 ± 0.8
CC(C)(C)C(=O)F >> CC1(C)CC1=O.F  81.7 ± 0.5  51.2 ± 0.5
CC(C)(C)C(=O)F >> CC1(C)OC1(C)F  85.2 ± 0.5  28.0 ± 0.5
CC(C)(C)C(=O)F >> CC(C)(C)F.[C-]#[O+]  89.7 ± 0.5  14.1 ± 0.5
CC(C)(C)C(=O)F >> CC1(C)CC1(O)F  96.6 ± 0.5  32.4 ± 0.5
CC(C)(C)C(=O)F >> CC(=O)C(C)(C)F  101.8 ± 0.5  10.4 ± 0.5
CC(C)(C)C(=O)F >> CC(C)=C=O.CF  112.2 ± 0.5  48.1 ± 0.5
BN1CCC1C.N/C=N\C[SiH3] >> CC1CCN1BN/C=N\C[SiH3].[H][H]  46.0 ± 0.8  -16.1 ± 0.8
CP(O)CO.NCC[SiH3] >> CP(CO)O[SiH2]CCN.[H][H]  30.4 ± 0.6  -19.9 ± 0.6
CP(O)CO.NCC[SiH3] >> CP(O)CO[SiH2]CCN.[H][H]  36.9 ± 0.6  -16.9 ± 0.6
CP(O)CO.NCC[SiH3] >> CCN.CP(O)CO[SiH3]  37.5 ± 0.6  -22.6 ± 0.6
CP(O)CO.NCC[SiH3] >> CP(C)O.NCC[SiH2]O  68.7 ± 0.6  -48.7 ± 0.6
B[C@@H]1NC[C@@H]1C >> CC1C[NH+]2[BH2-]C12  2.0 ± 0.4  -16.9 ± 0.4
B[C@@H]1NC[C@@H]1C >> CC1[BH2-]C=[NH+]C1  11.2 ± 0.5  -25.1 ± 0.4
CC(C)[C@@H]1[C@H](ON)P1C >> CC(C)[C@@H]1[C@H]([NH2+][O-])P1C  63.6 ± 2.1  17.5 ± 0.6
[BH3-]O[N+](=O)/C=C\C(F)F >> BON(O)/C=C\C(F)F  22.3 ± 0.6  -36.9 ± 0.6
[BH3-]O[N+](=O)/C=C\C(F)F >> [BH3-]O[N+](O)=C=CC(F)F  70.3 ± 0.6  27.2 ± 0.6
[BH3-]O[N+](=O)/C=C\C(F)F >> F.[BH3-]O[N+](=O)C=C=CF  75.5 ± 0.6  34.2 ± 0.6
CN/C(N=O)=P(/C)=[N+](\C)[O-] >> C=NP(C)/C(=N\OO)NC  50.5 ± 2.2  -11.9 ± 2.2
C[C@@H]1SCO[C@H]1F >> [CH]S[C@@H](C)[C@@H](O)F  68.7 ± 0.5  52.4 ± 0.5